Computed reactions, easiest found (gas phase, electronic energies; relative to separate molecules; closed-shell steps only; ±0.8 kcal/mol)

From C=C1C[Si]1(C)Cl.FCNCCCl

| product | barrier (kcal/mol) | reaction energy (kcal/mol) | kind |
|---|---|---|---|
| C=CC[Si](C)(Cl)N(CF)CCCl | 29.8 | -64.3 |  |
| C[C@]1(N(CF)CCCl)C[Si@]1(C)Cl | 54.1 | -26.3 | addition |
| C=CC[Si@](C)(Cl)[C@H](F)NCCCl | 63.1 | -45.9 |  |
| C[Si@]1(Cl)C[C@@H]1CN(CF)CCCl | 78.1 | -23.9 | addition |

From NOCC1=C([C]O)C1

| product | barrier (kcal/mol) | reaction energy (kcal/mol) | kind |
|---|---|---|---|
| CC(=C=C=O)CON | 28.0 | -69.5 |  |
| NOCC1=C(C=O)C1 | 36.0 | -47.6 | [1,2] hydrogen shift |
| NOCC1CC1=C=O | 39.2 | -64.5 | [1,4] hydrogen shift |

From BrC12CN1CO2.CBC#COC

| product | barrier (kcal/mol) | reaction energy (kcal/mol) | kind |
|---|---|---|---|
| CB=C[C@H](OC)[C@H]1N2CO[C@@]12Br | 63.4 | -13.9 |  |